Calculated reactions, lowest barriers found (gas phase, electronic energies; reactants and products apart; closed-shell steps only; from a machine-learned potential)

product, reaction energy, barrier (kcal/mol)

NC(N)(CC(=O)CO)NCS
NC(N)(CC(=O)CO)[NH2+]C[S-]	+18 ± 1	35 ± 1  ([1,3] hydrogen shift)
N.N=C(CC(=O)CO)NCS	+3 ± 1	55 ± 1  (loss of ammonia)
N.N/C(CC(=O)CO)=N/CS	+7 ± 1	59 ± 1  (loss of ammonia)

* * *

N#CC(C#N)=C(F)CO
N#CC1(C#N)[C@H](F)[C@@H]1O	+14 ± 1	58 ± 1
N#CC(=C=N)/C(F)=C/O	+17 ± 1	62 ± 1  ([1,5] hydrogen shift)
N#CC(C#N)C1(F)CO1	+11 ± 1	68 ± 1
N#CC(=C=N)C1(F)CO1	+28 ± 1	70 ± 1
C=O.N#CC(C#N)=CF	+22 ± 1	89 ± 1  (loss of formaldehyde)

* * *

BN(CC)CC.C[C@@H]1N[C@@H]1P
CCN([BH2-][NH+]1C(C)C1P)CC	-5 ± 1	-1 ± 1  (addition)

* * *

C=CO[C@@H](Br)[C@@](C)(N)CC
C=CO[C-](Br)C(C)([NH3+])CC	+60 ± 1	66 ± 1  ([1,3] hydrogen shift)
C/C=C(/C)N.C=COCBr	+24 ± 1	76 ± 1
C=COC(Br)/C(C)=C/C.N	+17 ± 1	77 ± 1  (loss of ammonia)
C=COCBr.CCC(C)=N	+21 ± 1	82 ± 1
C#C.CC[C@](C)(N)[C@@H](O)Br	+29 ± 1	87 ± 1  (loss of acetylene)

* * *

CCC/N=C\CF
C=C.C=NCCF	+25 ± 1	58 ± 1  (loss of ethylene)
C=C/N=C/CC.F	+4 ± 1	71 ± 1  (loss of hydrogen fluoride)
C=N/C=C/F.CC	+20 ± 1	78 ± 1  (loss of ethane)
C=C=NCCC.F	+12 ± 1	78 ± 1  (loss of hydrogen fluoride)

* * *

C[C@@]12C[C@H]1C2=N
C=C(C)C=C=N	-24 ± 1	43 ± 1
C=CC(C)=C=N	-22 ± 1	47 ± 1
C=C1CC=C1N	-19 ± 1	62 ± 1
CC1C=CC1=N	-21 ± 1	64 ± 2
C[C@@H]1C[C@H]1C#N	-40 ± 1	68 ± 1
CC1(C#N)CC1	-40 ± 1	68 ± 1
CC12CC1=C2N	+22 ± 1	81 ± 1  ([1,3] hydrogen shift)

* * *

C=C1OC=CN(CC)C1Cl
C=C1OCC=[N+](CC)[C-]1Cl	+27 ± 1	51 ± 1  (hydrogen shift)
C=C.C=C1OCC=NC1Cl	+27 ± 1	72 ± 1  (loss of ethylene)
C[C@@]12CCN(C=CO1)[C@H]2Cl	-9 ± 1	100 ± 1
CCCN1C=CO[C]C1Cl	+47 ± 1	122 ± 1

* * *

ClC1C=CCN1
C1=CCN=C1.Cl	+9 ± 1	16 ± 1  (loss of hydrogen chloride)
Cl.c1cc[nH]c1	-6 ± 1	18 ± 1  (loss of hydrogen chloride)
C=CC(Cl)C=N	+13 ± 1	55 ± 1
ClC1C=NCC1	-4 ± 1	93 ± 1
Cl[C@@H]1[C@@H]2CCN12	+36 ± 1	94 ± 2